Computed reactions, easiest found (gas phase, electronic energies; relative to separate molecules; closed-shell steps only; machine-learned potential, ±4 kJ/mol)

Reactions of CC(C)=NO.CC(O)(Cl)N1C2N=S21
1. CC(O)(Cl)N1CN(C(C)(C)N=O)S1; activation energy 208 kJ/mol   ΔE 63 kJ/mol